Easiest reactions found, calculated (gas phase, no zero-point energy; reactants and products apart; from a machine-learned potential, ±3 kJ/mol)

From OC1=NC/C(=N\S)CC1
1. O=C1CC/C(=N/S)CN1; reaction energy -39 kJ/mol; Ea = 144 kJ/mol
2. OC1=NCC(NS)=CC1; reaction energy 21 kJ/mol; Ea = 277 kJ/mol
3. OC1=CCC2(NS)CN12; reaction energy 145 kJ/mol; Ea = 305 kJ/mol
4. CC/C(CN=C=O)=N/S; reaction energy 19 kJ/mol; Ea = 358 kJ/mol

---

From C=CNOCC.O[SiH2]S
1. CCONC(C)S[SiH2]O; reaction energy -93 kJ/mol; Ea = 93 kJ/mol
2. CCONCCS[SiH2]O; reaction energy -87 kJ/mol; Ea = 226 kJ/mol
3. CCON/C=C/[SiH](O)S.[H][H]; reaction energy 0 kJ/mol; Ea = 248 kJ/mol

---

From C#COC(O)(O)CC
1. C=C=O.CCC(=O)O; reaction energy -145 kJ/mol; Ea = 50 kJ/mol
2. C=C=O.CC=C(O)O; reaction energy -33 kJ/mol; Ea = 125 kJ/mol
3. C#COC(=O)CC.O; reaction energy 13 kJ/mol; Ea = 194 kJ/mol